Calculated reactions, lowest barriers found (electronic energies, gas phase; relative to separate molecules; products apart, ions in contact; closed-shell steps only; machine-learned potential)

# C[SiH](CO)CSCCN
→ C[Si](C)(O)CSCCN: Ea = 266 ± 3 kJ/mol   ΔE = -218 ± 3 kJ/mol
→ CC[SiH](O)CSCCN: Ea = 277 ± 3 kJ/mol   ΔE = -169 ± 3 kJ/mol
→ C=CSC[SiH](C)CO.N: Ea = 280 ± 3 kJ/mol   ΔE = +61 ± 3 kJ/mol

# C[C@H](O)[C@H](O)C#N
→ CC=O.N=C=CO: Ea = 235 ± 2 kJ/mol   ΔE = +202 ± 2 kJ/mol
→ C/C=C(\O)C#N.O: Ea = 292 ± 2 kJ/mol   ΔE = +46 ± 2 kJ/mol
→ C=CO.N=C=CO: Ea = 301 ± 2 kJ/mol   ΔE = +241 ± 2 kJ/mol
→ C=CC(O)C#N.O: Ea = 317 ± 2 kJ/mol   ΔE = +79 ± 2 kJ/mol
→ C[C@@H]1OC(=N)[C@H]1O: Ea = 331 ± 2 kJ/mol   ΔE = +53 ± 2 kJ/mol
→ C/C(O)=C/C#N.O: Ea = 335 ± 2 kJ/mol   ΔE = +4 ± 2 kJ/mol
→ CC(O)C=O.[C-]#[NH+]: Ea = 358 ± 2 kJ/mol   ΔE = +139 ± 2 kJ/mol
→ C.N#CC(O)C=O: Ea = 402 ± 2 kJ/mol   ΔE = +74 ± 2 kJ/mol
→ CC=O.N#CCO: Ea = 403 ± 2 kJ/mol   ΔE = +80 ± 2 kJ/mol
→ CCO.N#CC=O: Ea = 447 ± 2 kJ/mol   ΔE = +113 ± 2 kJ/mol

# CN1C[C@H]2C[C@@H]1CO2
→ C[NH+]1CC2CC1[CH-]O2: Ea = 290 ± 2 kJ/mol   ΔE = +281 ± 2 kJ/mol
→ CN1C=CCC1CO: Ea = 293 ± 2 kJ/mol   ΔE = -1 ± 2 kJ/mol
→ CN(C)C1C=COC1: Ea = 456 ± 2 kJ/mol   ΔE = +39 ± 2 kJ/mol

# CC(N)(F)C=N.OC#CCO
→ C[C@](N)(F)[C@@H](N)C(O)=C=CO: Ea = 102 ± 3 kJ/mol   ΔE = -148 ± 3 kJ/mol
→ N=C[C@](N)(F)C[C@H]([C]O)CO: Ea = 241 ± 9 kJ/mol   ΔE = -5 ± 3 kJ/mol

# C=C(CC)/C(C)=C(/N)SC
→ CCC(CC)=C(C)C(N)=S: Ea = 235 ± 3 kJ/mol   ΔE = -78 ± 3 kJ/mol
→ C=C(CC)/C(C)=C(/[NH-])[SH+]C: Ea = 255 ± 3 kJ/mol   ΔE = +226 ± 3 kJ/mol
→ C=C(CC)C(C)=C=N.CS: Ea = 275 ± 3 kJ/mol   ΔE = +100 ± 3 kJ/mol
→ C=C(CC)/C(C)=C/N.C=S: Ea = 349 ± 9 kJ/mol   ΔE = +101 ± 3 kJ/mol
→ CC/C(C)=C(/C)C(=N)SC: Ea = 356 ± 3 kJ/mol   ΔE = -39 ± 3 kJ/mol

# C[C@H](O)[C@H](N)O
→ CC(O)C=O.N: Ea = 159 ± 2 kJ/mol   ΔE = +49 ± 2 kJ/mol
→ CC(O)C=N.O: Ea = 247 ± 2 kJ/mol   ΔE = +55 ± 2 kJ/mol
→ C/C(O)=C\N.O: Ea = 287 ± 2 kJ/mol   ΔE = +72 ± 2 kJ/mol
→ C=CC(N)O.O: Ea = 297 ± 2 kJ/mol   ΔE = +77 ± 2 kJ/mol
→ CCO.NC=O: Ea = 355 ± 2 kJ/mol   ΔE = +21 ± 2 kJ/mol
→ C.NC(O)C=O: Ea = 372 ± 2 kJ/mol   ΔE = +58 ± 2 kJ/mol

# OCC(O)CCF
→ C=CC(O)CO.F: Ea = 269 ± 2 kJ/mol   ΔE = +59 ± 2 kJ/mol
→ O.OC/C=C/CF: Ea = 299 ± 2 kJ/mol   ΔE = +72 ± 2 kJ/mol
→ CC(=O)CCF.O: Ea = 308 ± 2 kJ/mol   ΔE = -9 ± 2 kJ/mol
→ O.O/C=C\CCF: Ea = 318 ± 2 kJ/mol   ΔE = +45 ± 2 kJ/mol
→ O.O/C=C/CCF: Ea = 319 ± 2 kJ/mol   ΔE = +52 ± 2 kJ/mol
→ C=C(O)CCF.O: Ea = 330 ± 2 kJ/mol   ΔE = +38 ± 2 kJ/mol
→ O=CC(O)CCF.[H][H]: Ea = 378 ± 2 kJ/mol   ΔE = +106 ± 2 kJ/mol
→ CCF.O=CCO: Ea = 389 ± 2 kJ/mol   ΔE = +62 ± 2 kJ/mol

# Cc1ccc(C(=O)CC(=O)[O-])cc1
→ C=C([O-])c1ccc(C)cc1.O=C=O: Ea = 67 ± 2 kJ/mol   ΔE = +64 ± 2 kJ/mol
→ C=C([O-])OC(=O)c1ccc(C)cc1: Ea = 150 ± 2 kJ/mol   ΔE = +89 ± 2 kJ/mol
→ Cc1ccc(C(=O)/C=C(\[O-])O)cc1: Ea = 168 ± 2 kJ/mol   ΔE = +22 ± 2 kJ/mol